Lowest calculated barriers found (gas phase, electronic energies; reactants and products apart; closed-shell steps only; machine-learned potential)

# C[C@@H]1C(=NO)[C@H]1C
→ C[C@H](O)[C@H](C)C#N: reaction energy -2.84 ± 0.02 eV   barrier 1.82 ± 0.09 eV

* * *

# CC1(Cl)NN=C1Cl
→ C/C(Cl)=C(/Cl)N=N: reaction energy -0.13 ± 0.02 eV   barrier 1.41 ± 0.02 eV
→ CC1=NN=C1Cl.Cl: reaction energy 1.47 ± 0.02 eV   barrier 2.38 ± 0.02 eV
→ C=C1NN=C1Cl.Cl: reaction energy 0.90 ± 0.02 eV   barrier 2.52 ± 0.02 eV

* * *

# C[C@@]1(Cl)OCN[C@@H]1O
→ C=C1OCNC1O.Cl: reaction energy 0.97 ± 0.02 eV   barrier 1.39 ± 0.03 eV
→ CC(Cl)(C=O)OCN: reaction energy 0.39 ± 0.02 eV   barrier 1.95 ± 0.02 eV
→ CC1OCNC1=O.Cl: reaction energy -0.10 ± 0.02 eV   barrier 2.23 ± 0.03 eV
→ CC1(Cl)C=NCO1.O: reaction energy 0.39 ± 0.02 eV   barrier 2.63 ± 0.02 eV
→ O[C@H]1NCO[C@H]1CCl: reaction energy 0.34 ± 0.02 eV   barrier 2.76 ± 0.03 eV
→ C=C(Cl)C(O)NCO: reaction energy 0.64 ± 0.03 eV   barrier 3.36 ± 0.02 eV
→ CC(Cl)OCNC=O: reaction energy -0.22 ± 0.02 eV   barrier 3.57 ± 0.02 eV

* * *

# CPCOC(Br)C=O
→ CPCOCC(=O)Br: reaction energy -0.31 ± 0.02 eV   barrier 2.30 ± 0.02 eV
→ C=PC.O=CC(O)Br: reaction energy 0.50 ± 0.02 eV   barrier 2.55 ± 0.02 eV
→ CP1COC(Br)CO1: reaction energy -0.98 ± 0.02 eV   barrier 2.74 ± 0.03 eV
→ CPCO[C]C(O)Br: reaction energy 2.11 ± 0.02 eV   barrier 3.22 ± 0.02 eV
→ CP(C=O)COCBr: reaction energy -0.09 ± 0.02 eV   barrier 3.54 ± 0.03 eV

* * *

# C=CC12C=C1C2.CCC/N=C/Cl
→ CC/C=N/[C@@H](Cl)[C@H](C)[C@@]12C=C1C2: reaction energy -1.15 ± 0.04 eV   barrier 1.50 ± 0.04 eV

* * *

# CC1=CCC(Br)O1
→ Br.Cc1ccco1: reaction energy 0.23 ± 0.02 eV   barrier 1.51 ± 0.02 eV
→ C/C(Br)=C/CC=O: reaction energy 0.27 ± 0.02 eV   barrier 2.59 ± 0.02 eV